Isomers, calculated energies in kcal/mol (gas phase, electronic energies; best shapes found; machine-learned potential)

C=NP(Cl)C(C)(C)C(C)=C=O < COC(=C=C(C)C)C/N=P\Cl < C=NP(Cl)C1(C)C/C1=C/OC < C=NP(Cl)C(C)(C)C#COC
0, 24 ± 1, 32 ± 1, 40 ± 1

C=C1C(=N)C(=N)S/C1=C\C < CC=C=C1CNC(=S)C1=N < CC=C=C1CN=C(S)C1=N < CC=C=CCNC(=S)C#N < CC=C=C(C=N)C(=N)C=S < C=[NH+]C(=S)C([NH-])=C=C=CC
0, 11 ± 1, 18 ± 1, 22 ± 1, 38 ± 1, 73 ± 2

C=C1O[C@@H](N)C[C@@H]1SS < CC(=O)C(/C=C/N)SS < C/C(O)=C(/C=C/N)SS < CC12OC(N)CC1S2=S < CC([O-])/C(=C\C=[NH2+])SS
0, 2 ± 1, 7 ± 1, 10 ± 1, 49 ± 1

C=NC1=NCC(=O)C1 < C=NC1=NOC(=C)C1 < C=C/C=C(/N=C)N=O < C=C1CC2=NCN2O1
0, 42 ± 1, 68 ± 2, 71 ± 1